Loss of methane, calculated barrier and reaction energy (gas phase, no zero-point energy; products apart; closed-shell steps only; from a machine-learned potential)

(barrier, reaction energy; kJ/mol)
- C=CC=C=C(SC)C(C)C → C.C=CC#CC(=S)C(C)C: 325 ± 9, +75 ± 3
- C[BH2-]C(C=[N+](C)C)SC → C.C[BH2-]C(/C=N/C)=[S+]\C: 332 ± 3, +82 ± 3
- COC(Br)/C(C)=N/N → C.COC(Br)C#[N+][NH-]: 371 ± 2, +222 ± 2
- CCN[C@H](C)[C@@H]1C=NC1(C)C → C.CCN/C=C1\C=NC1(C)C: 428 ± 3, +57 ± 3